Addition, calculated reaction energy and barrier (gas phase, electronic energies; relative to separate molecules; closed-shell steps only; ±0.7 kcal/mol)

(reaction energy, barrier; kcal/mol)
- CC(=O)N/C=C/C=O.CO → COC(O)/C=C/NC(C)=O: -8.3, 38.4
- C=CO.COCN → COCNCCO: -13.7, 66.6
- NN.O=C/C=C\Cl → NNC(Cl)/C=C\O: -18.0, 17.7
- CS/C=C\C=O.c1cc[nH]c1 → CS/C=C\C(=O)C1C=CCN1: -1.6, 53.5
- NCc1ccco1.O=CO → NC[C@@H]1OC=C[C@H]1OC=O: 0.9, 38.5
- NC(=O)/C=C/C=O.O=CO → O=C/C=C/C(=O)NC(O)O: 1.2, 49.5